Calculated reactions (gas phase, electronic energies; closed-shell steps only; from a machine-learned potential)

# BC1CCON1C
- [BH3-]C1C=[N+](C)OC1: Ea = 28.3 ± 0.5 kcal/mol
- BC(CCO)N=C: Ea = 56.0 ± 0.5 kcal/mol
- C/N=C1/[BH2-][OH+]CC1: Ea = 56.9 ± 0.5 kcal/mol
- BC(CC=O)NC: Ea = 57.6 ± 2.1 kcal/mol
- BCC/C=[N+](\C)[O-]: Ea = 58.1 ± 2.1 kcal/mol
- B/C=N/C.C1CO1: Ea = 70.3 ± 2.1 kcal/mol
# COC(=O)/N=C(/C)C#CO
- COC(=O)/N=C(/C)C=C=O: Ea = 16.4 ± 0.8 kcal/mol
- COC1=NC(C)=C=C(O)O1: Ea = 22.7 ± 0.7 kcal/mol  (ring closure (ring of 6))
- COC(O)=C=C(C)N=C=O: Ea = 47.5 ± 0.7 kcal/mol  ([1,5] shift of a group)
# OC1C=C=NCC1
- C=C.N#C/C=C/O: Ea = 23.4 ± 0.5 kcal/mol  (retro-[4+2] cycloaddition)
- C#CNCCC=O: Ea = 33.7 ± 0.5 kcal/mol
- C#CN=C.C=CO: Ea = 47.1 ± 0.5 kcal/mol  (retro-[4+2] cycloaddition)
- C=C=NCCC=O: Ea = 49.1 ± 0.5 kcal/mol
- C=CC(O)C=C=N: Ea = 56.5 ± 0.5 kcal/mol
# CN[SiH](S)C#CC(C)(C)N
- C#C[SiH](S)NC.CC(C)=N: Ea = 67.9 ± 0.7 kcal/mol
- C=C(C)C#C[SiH](S)NC.N: Ea = 73.7 ± 0.7 kcal/mol  (loss of ammonia)
- CN1/C(=C/C(C)(C)N)[SiH]1S: Ea = 88.2 ± 0.7 kcal/mol
- CN[SiH](S)/C=C1/NC1(C)C: Ea = 89.8 ± 0.8 kcal/mol